Calculated reactions, lowest barriers found (gas phase, no zero-point energy; products apart; ±0.4 kcal/mol)

**N#CO[SiH](N)Cl**
→ N[SiH](Cl)N=C=O: Ea = 38.1 kcal/mol; energy change -21.2 kcal/mol
→ N=C=O.N=[SiH]Cl: Ea = 58.2 kcal/mol; energy change 58.9 kcal/mol
→ C#N.N[Si](=O)Cl: Ea = 68.5 kcal/mol; energy change 17.6 kcal/mol
→ N#C[Si](N)(O)Cl: Ea = 103.2 kcal/mol; energy change -30.8 kcal/mol